Loss of ethane: 6 computed examples (electronic energies, gas phase; products apart; closed-shell steps only; machine-learned potential)

barrier, reaction energy in kJ/mol
- C=N/C(O)=C(\F)SCC → C=NC(=O)C(F)=S.CC: 251 ± 9, 35 ± 3
- CCC([SiH3])/C(C)=C\S → C/C(C=S)=C\[SiH3].CC: 276 ± 2, 87 ± 2
- CCOC(=O)CSCC → CC.CCOC(=O)C=S: 327 ± 9, 107 ± 3
- CC#CC(O)(CC)CF → CC.CC#CC(=O)CF: 378 ± 3, 61 ± 3
- CC[SiH2]C → C=[SiH2].CC: 397 ± 1, 212 ± 1
- CCC(O)(C(C)=O)C(C)C → CC.CC(=O)C(=O)C(C)C: 403 ± 2, 65 ± 2